Computed reactions and their energies (gas phase, electronic energies; reactants and products apart; closed-shell steps only; from a machine-learned potential)

Reactant: C[C@@]1(O)NCN[C@@H]1N
Product: CC(=O)C(N)NCN
Reaction energy: +4.3 ± 0.6 kcal/mol

Reactant: C[C@@]1(O)NCN[C@@H]1N
Product: CC1=NCNC1N.O
Reaction energy: +8.7 ± 0.6 kcal/mol

Reactant: C[C@@]1(O)NCN[C@@H]1N
Product: CC1(O)C=NCN1.N
Reaction energy: +11.9 ± 0.6 kcal/mol

Reactant: CNC(O)C=S.NS/C(N)=C/O
Product: CN[C@@H](O)[C@H](S)[C@@](N)(C=O)SN
Reaction energy: -28.8 ± 0.8 kcal/mol

Reactant: CNC(O)C=S.NS/C(N)=C/O
Product: CN[C@@H](C=S)O[C@@H](O)[C@H](N)SN
Reaction energy: -12.3 ± 0.8 kcal/mol

Reactant: C=C(CC)C1CC1
Product: C=CCC(=C)CC
Reaction energy: -5.2 ± 0.3 kcal/mol

Reactant: C=C(CC)C1CC1
Product: C=C(/C=C/C)CC
Reaction energy: -11.2 ± 0.3 kcal/mol

Reactant: C=C(CC)C1CC1
Product: C=C(C)C(=C)CC
Reaction energy: -10.7 ± 0.3 kcal/mol